Computed reactions, easiest found (electronic energies, gas phase; products apart; closed-shell steps only; machine-learned potential)

CCO/C(C)=C(\Br)OCOS
→ C=C.CC(=O)C(Br)OCOS: energy change +27 ± 3 kJ/mol; activation energy 188 ± 3 kJ/mol
→ C/C(O)=C(/Br)OCOS.C=C: energy change +61 ± 3 kJ/mol; activation energy 275 ± 3 kJ/mol
→ C=O.CCO/C(C)=C(\Br)OS: energy change +67 ± 3 kJ/mol; activation energy 312 ± 3 kJ/mol


CC1NCCC/C1=C\CCN
→ C=C(/C=C\CN)C(C)NCC: energy change +88 ± 3 kJ/mol; activation energy 397 ± 3 kJ/mol


C=C(C)C(C)(N)OCC
→ C=C(C)C(C)=N.CCO: energy change +46 ± 3 kJ/mol; activation energy 205 ± 3 kJ/mol
→ C=C.C=C(C)C(C)(N)O: energy change +74 ± 3 kJ/mol; activation energy 298 ± 3 kJ/mol
→ C.C=C(C)C(=N)OCC: energy change +16 ± 3 kJ/mol; activation energy 380 ± 9 kJ/mol


CCC#CC=C=CS
→ CCC#C/C=C\C=S: energy change -84 ± 2 kJ/mol; activation energy 189 ± 2 kJ/mol
→ CCC#CCC1=CS1: energy change +70 ± 2 kJ/mol; activation energy 244 ± 2 kJ/mol
→ CCC=C=CC#CS: energy change +5 ± 2 kJ/mol; activation energy 264 ± 2 kJ/mol


CN1SCOC1(C)F
→ C=C1OCSN1C.F: energy change +95 ± 2 kJ/mol; activation energy 159 ± 2 kJ/mol
→ C[NH+]1S[CH-]OC1(C)F: energy change +273 ± 2 kJ/mol; activation energy 290 ± 2 kJ/mol
→ C=C(F)OCSNC: energy change +96 ± 2 kJ/mol; activation energy 305 ± 2 kJ/mol


C/C=N\C(O)CCN
→ CC=N.NCCC=O: energy change +50 ± 2 kJ/mol; activation energy 184 ± 2 kJ/mol
→ C[C@@H]1NCC[C@@H](O)N1: energy change -56 ± 2 kJ/mol; activation energy 207 ± 2 kJ/mol
→ C=CN.CC/N=C\O: energy change +65 ± 2 kJ/mol; activation energy 218 ± 2 kJ/mol
→ C=C/N=C/CCN.O: energy change +61 ± 2 kJ/mol; activation energy 234 ± 2 kJ/mol
→ CC=N.NC/C=C/O: energy change +90 ± 2 kJ/mol; activation energy 304 ± 2 kJ/mol
→ C=C/N=C\O.CCN: energy change +71 ± 2 kJ/mol; activation energy 339 ± 2 kJ/mol